Calculated reactions (gas phase, electronic energies; ±0.7 kcal/mol)

# C=NC(C)(C)SC(=S)C#N
1. CC(C)=NCSC(=S)C#N; barrier 19 kcal/mol  ([3,3] sigmatropic shift)
2. C=NC(=C)C.N#CC(=S)S; barrier 34 kcal/mol
3. CC1(C)SC2=C=NCN1S2; barrier 39 kcal/mol

* * *

# C=N[C@]1(Br)OC/C(=C\C)[C@@H]1C
1. C/C=C1/COC(Br)=NCC1C; barrier 41 kcal/mol  ([3,3] sigmatropic shift)